Addition: 17 computed examples (gas phase, electronic energies; relative to separate molecules; closed-shell steps only; from a machine-learned potential)

(barrier, reaction energy; eV)
- C=C1NCNO1.O=C[SiH]1CN1 → O[C@@H](CC1=NCNO1)[Si@H]1CN1: 0.02 ± 0.03, -1.67 ± 0.03
- O=C=CSC=S.OC(P)=C=CS → O=C(CSC=S)/C(C=S)=C(/O)P: 0.32 ± 0.04, -2.19 ± 0.04
- C=c1osc(=S)c1=C.Cc1ncn(C)c1P → C=C1OSC(S)=C1Cc1nc(C)c(P)n1C: 0.68 ± 0.05, -1.03 ± 0.05
- O=C=CSC=S.OC(P)=C=CS → O=C(CSC=S)OC(P)=C=CS: 1.37 ± 0.04, -1.55 ± 0.04
- ClC1=NSCC1.SPC1=CC1 → S/P=C1/C[C@@H]1N1SCC[C@H]1Cl: 1.39 ± 0.09, -1.30 ± 0.03
- ClC1=NSCC1.SPC1=CC1 → SP[C@@H]1C[C@H]1N1SCC=C1Cl: 1.40 ± 0.03, -1.30 ± 0.03
- CC(Cl)=C(O)O.N#CC(N)C#N → CC(Cl)C(O)(O)N=C=C(N)C#N: 1.41 ± 0.04, -0.18 ± 0.04
- C/C(P)=C/NN.C=C1SC1(C)F → C=C(P)[C@@H](NN)[C@]1(C)S[C@]1(C)F: 1.44 ± 0.04, -1.22 ± 0.04
- CC1N=CCS1.P/C=C(\Cl)CS → C[C@@H]1SCCN1[C@](Cl)(C=P)CS: 1.50 ± 0.04, -0.44 ± 0.04
- C=C(Cl)CO.O=C=CS → CC(Cl)(CO)SC=C=O: 1.52 ± 0.03, -1.23 ± 0.03
- CNC(O)CF.O=C=C1CCO1 → CN[C@@H](CF)OC(=O)[C@@H]1CCO1: 1.55 ± 0.04, -2.06 ± 0.04
- CC1N=CCS1.P/C=C(\Cl)CS → C[C@@H]1SC=CN1[C@@](Cl)(CP)CS: 1.75 ± 0.04, -0.63 ± 0.04
- C=C1NC1NC.NC/N=C(\O)S → CN[C@@H]1N[C@@]1(C)[C@@](O)(S)/N=C/N: 2.00 ± 0.04, -1.67 ± 0.04
- C=C(P)/C=C\S.CC(CN)SO → NCC(CC/C(P)=C\CS)SO: 2.73 ± 0.09, -0.81 ± 0.04
- C=C1O[C@@H]2S[C@H]12.CCC(=O)SN → CCC(=O)SNC[C@H]1O[C@@H]2S[C@@H]21: 3.46 ± 0.04, -0.78 ± 0.04
- C#C[SiH3].CNC(N)SN → CN(/C=C\[SiH3])C(N)SN: 3.53 ± 0.03, -1.22 ± 0.03
- CC1(C#N)CS1.CCSC(S)Br → C[C@@]1(C(=N)CCS[C@H](S)Br)CS1: 4.10 ± 0.04, -0.40 ± 0.04